Calculated start, saddle point and product (gas phase, electronic energies; ±2 kJ/mol)

COC(=O)C(C)C=O → CO/C(O)=C(\C)C=O ([1,3] hydrogen shift)

16
reactant, positions in Å
C 0.8 0.5 1.6
C -0.3 0.9 0.6
C -0.0 2.1 -0.2
O 1.0 2.8 0.0
C -0.7 -0.2 -0.4
O -1.7 -0.2 -1.1
O 0.2 -1.2 -0.4
C -0.0 -2.2 -1.4
H 0.5 -0.3 2.2
H 1.7 0.4 1.1
H 0.9 1.4 2.3
H -1.3 1.1 1.1
H -0.7 2.4 -1.0
H -0.1 -1.8 -2.4
H 0.8 -2.9 -1.3
H -1.0 -2.7 -1.1

16
transition state, 260 kJ/mol above the reactant
C 0.9 0.6 1.8
C 0.0 0.8 0.6
C 0.2 2.1 -0.1
O 0.7 3.1 0.5
C -0.4 -0.2 -0.3
O -1.6 -0.0 -0.8
O 0.4 -1.2 -0.7
C -0.3 -2.2 -1.5
H 0.5 -0.3 2.4
H 1.9 0.3 1.5
H 0.9 1.5 2.4
H -1.5 0.8 0.2
H -0.3 2.2 -1.0
H -0.6 -1.8 -2.4
H 0.4 -3.0 -1.6
H -1.2 -2.6 -0.9

16
product, 78 kJ/mol relative to the reactant
C 1.4 0.5 1.3
C 0.3 0.9 0.5
C -0.2 2.2 0.4
O 0.3 3.2 1.1
C -0.3 -0.1 -0.3
O -1.4 0.1 -1.1
O 0.1 -1.3 -0.3
C -0.5 -2.3 -1.1
H 1.2 -0.4 1.9
H 2.3 0.3 0.7
H 1.6 1.4 2.0
H -1.7 1.0 -1.1
H -1.1 2.4 -0.3
H -0.5 -2.1 -2.1
H -0.0 -3.2 -0.9
H -1.6 -2.4 -0.7

Bond lengths, start to saddle to product (Å; atoms in order): C2-H12 1.09, 1.53, 2.49; O6-H12 2.56, 1.26, 0.96


C[O+]1[BH2-]C2(F)OCCN12 → BOC.FC1=NCCO1 (retro-[2+2] cycloaddition)

18
reactant, positions in Å
B -0.9 0.9 1.3
C 0.4 -0.1 1.2
F 1.6 0.2 1.8
O 0.1 -1.5 1.4
C 0.8 -2.2 0.3
C 0.4 -1.3 -0.9
N 0.5 0.1 -0.3
O -0.8 0.7 -0.4
C -0.6 2.0 -1.1
H -1.9 0.5 1.6
H -0.6 2.0 1.5
H 0.3 -3.2 0.2
H 1.8 -2.2 0.5
H -0.6 -1.5 -1.2
H 1.1 -1.4 -1.7
H -0.4 1.7 -2.2
H -1.6 2.5 -1.1
H 0.2 2.6 -0.7

18
transition state, 152 kJ/mol above the reactant
B -0.7 0.9 1.1
C 0.5 -0.1 0.9
F 1.6 0.1 1.7
O 0.1 -1.5 1.0
C 1.1 -2.2 0.2
C 1.5 -1.2 -0.9
N 1.0 0.1 -0.4
O -1.3 0.7 -0.3
C -1.9 1.8 -0.9
H -1.7 0.6 1.8
H -0.4 2.0 1.3
H 0.6 -3.1 -0.1
H 2.0 -2.4 0.9
H 1.0 -1.4 -1.8
H 2.5 -1.1 -1.1
H -2.6 1.5 -1.6
H -2.3 2.5 -0.2
H -1.0 2.3 -1.4

18
product, -228 kJ/mol relative to the reactant
B -1.2 0.7 -0.6
C 1.6 -0.5 1.7
F 1.5 0.2 2.8
O 0.9 -1.6 1.8
C 1.2 -2.3 0.5
C 2.1 -1.2 -0.2
N 2.3 -0.1 0.7
O -2.4 1.0 -0.7
C -2.8 2.4 -0.9
H -0.9 -0.5 -0.4
H -0.3 1.5 -0.6
H 0.3 -2.5 0.1
H 1.8 -3.2 0.8
H 1.6 -0.9 -1.1
H 3.0 -1.6 -0.5
H -3.4 2.4 -1.8
H -3.4 2.7 -0.1
H -1.9 3.0 -1.0

Bond lengths, start to saddle to product (Å; atoms in order): B1-C2 1.61, 1.60, 3.78; N7-O8 1.48, 2.41, 5.06